Calculated start, saddle point and product (electronic energies, gas phase; from a machine-learned potential, ±3 kJ/mol)

FC(F)[SiH2]OCC1CO1 → C[C@H]1CO[Si@@H](C(F)F)O1

Reactant (Å):
C 0.7 1.3 -0.7
O 0.4 0.6 0.5
Si 0.2 -1.0 0.7
C -0.3 1.0 -1.8
C -1.7 0.8 -1.4
O -0.8 -0.3 -1.7
C 0.9 -1.3 2.4
F 0.8 -2.7 2.7
F 0.0 -0.7 3.4
H 0.8 2.4 -0.5
H 1.7 0.9 -1.1
H -1.2 -1.4 0.7
H 1.1 -1.7 -0.2
H -0.1 1.4 -2.7
H -2.5 0.9 -2.1
H -2.0 0.8 -0.4
H 1.9 -1.0 2.7

Transition state (Å), 217 kJ/mol above it:
C 0.9 1.5 -0.7
O 1.1 0.6 0.4
Si 0.3 -0.9 0.2
C -0.2 0.9 -1.5
C -1.5 0.7 -0.9
O -0.0 -0.5 -1.6
C 0.4 -1.3 2.1
F -0.1 -2.6 2.3
F -0.4 -0.5 2.8
H 0.6 2.5 -0.3
H 1.8 1.6 -1.3
H -1.2 -0.9 0.3
H 1.1 -2.1 -0.3
H -0.3 1.3 -2.5
H -2.3 0.2 -1.4
H -1.7 1.0 0.1
H 1.4 -1.3 2.6

Product (Å), at -257 kJ/mol:
C 0.9 1.4 -0.5
O 1.5 0.5 0.5
Si 1.0 -1.0 0.1
C -0.3 0.7 -1.1
C -1.6 1.0 -0.4
O -0.0 -0.7 -1.1
C 0.2 -1.9 1.6
F -0.1 -3.1 1.3
F -0.9 -1.2 2.0
H 0.6 2.3 0.0
H 1.7 1.6 -1.2
H -1.5 0.8 0.6
H 2.1 -1.9 -0.3
H -0.4 1.0 -2.2
H -2.4 0.4 -0.8
H -1.9 2.1 -0.5
H 0.9 -2.0 2.5

Changing bonds at start, saddle and product (Å; atoms numbered as listed): Si3–H12 1.47, 1.56, 3.17; C5–O6 1.44, 2.00, 2.42; Si3–O6 2.71, 1.89, 1.63; C5–H12 3.08, 1.96, 1.09